Loss of fluoromethane, calculated barrier (electronic energies, gas phase; closed-shell steps only; from a machine-learned potential)

barrier in kcal/mol
COC([O-])(F)C=N>>CF.N=CC(=O)[O-]  59 ± 1
CC[C@@](C)(S)[C@](C)(F)OC>>CCC(C)(S)C(C)=O.CF  78 ± 1
CCCC(C)(CN)CF>>C=C(CN)CCC.CF  92 ± 1
CCCC(C)(CN)CF>>CC/C=C(/C)CN.CF  93 ± 2